Loss of water, calculated reaction energy and barrier (gas phase, no zero-point energy; products apart; closed-shell steps only)

(reaction energy, barrier; kcal/mol)
CC(=O)NC(N)(O)Cc1cccs1 | CC(=O)/N=C(/N)Cc1cccs1.O | 15.6 ± 0.9 | 50.6 ± 0.9
CC(N)(O)CN | C/C(N)=C/N.O | 14.9 ± 0.4 | 55.4 ± 0.4
Nc1ccc(C(N)(O)CC(F)F)cc1 | N=C(CC(F)F)c1ccc(N)cc1.O | 10.7 ± 1.0 | 55.5 ± 1.0
CSCC(N)O | CSCC=N.O | 14.0 ± 0.4 | 59.4 ± 0.4
C=CCC(N)O | C=C/C=C/N.O | 10.8 ± 0.4 | 60.6 ± 0.4
CC(=O)CC(N)(O)CS(C)(=O)=O | CC(=O)CC(=N)CS(C)(=O)=O.O | 14.8 ± 0.9 | 63.8 ± 0.8